Calculated reactions, lowest barriers found (electronic energies, gas phase; machine-learned potential, ±0.6 kcal/mol)

{
 "reactant": "C=C/N=C(\\O)C(=C)F",
 "reactions_kcal_mol": [
  {
   "product": "C=C(F)C(=O)/N=C\\C",
   "barrier": 24,
   "reaction_energy": -8,
   "type": "[1,5] hydrogen shift"
  },
  {
   "product": "C=C(F)C1(O)CC=N1",
   "barrier": 51,
   "reaction_energy": 13,
   "type": "ring closure (ring of 4)"
  }
 ]
}